Calculated reactions, lowest barriers found (gas phase, no zero-point energy; products apart; closed-shell steps only; from a machine-learned potential)

reactant: C=CC(/C=C(/C)N=S)CN
product: CC1=CC(CN)C2CS2=N1
reaction energy: -3.4 ± 2.1 kcal/mol
barrier: 12.6 ± 2.1 kcal/mol

reactant: C=CC(/C=C(/C)N=S)CN
product: C=CC1CNSN=C(C)C1
reaction energy: -26.5 ± 2.1 kcal/mol
barrier: 25.0 ± 2.1 kcal/mol

* * *

reactant: CN/C(CN(C)O)=C(/S)CO
product: C=NC/C(NC)=C(\S)CO.O
reaction energy: -19.7 ± 0.8 kcal/mol
barrier: 62.0 ± 0.8 kcal/mol

reactant: CN/C(CN(C)O)=C(/S)CO
product: CN[C@H](CN(C)O)[C@]1(S)CO1
reaction energy: +13.0 ± 0.8 kcal/mol
barrier: 71.3 ± 0.8 kcal/mol

* * *

reactant: C/C=C1\C=CC1C
product: CC=C=C/C=C/C
reaction energy: +1.3 ± 0.3 kcal/mol
barrier: 39.0 ± 0.3 kcal/mol

reactant: C/C=C1\C=CC1C
product: CC1C=CC12CC2
reaction energy: +10.7 ± 0.3 kcal/mol
barrier: 74.1 ± 2.0 kcal/mol